Calculated start, saddle point and product (gas phase, electronic energies; ±3 kJ/mol)

C=CC(C)(OC)OCCl → C/C=C(\C)OC.O=CCl

Reactant (Å):
C -1.44 -1.40 -1.59
C -0.34 -0.67 -1.49
C 0.27 -0.16 -0.21
C -0.36 -0.71 1.06
O 1.62 -0.47 -0.32
C 2.44 -0.09 0.78
O 0.23 1.29 -0.23
C -1.00 1.89 -0.13
Cl -1.45 2.32 1.57
H -1.81 -1.71 -2.56
H -2.00 -1.73 -0.72
H 0.21 -0.36 -2.37
H -1.43 -0.52 1.08
H -0.20 -1.79 1.09
H 0.08 -0.25 1.93
H 3.46 -0.20 0.44
H 2.28 -0.74 1.64
H 2.26 0.94 1.07
H -0.96 2.84 -0.65
H -1.81 1.26 -0.51

Transition state (Å), 156 kJ/mol above it:
C -1.73 -0.48 -1.29
C -0.36 -0.73 -1.34
C 0.43 -0.65 -0.20
C -0.04 -0.90 1.19
O 1.75 -0.66 -0.44
C 2.62 -0.31 0.63
O 0.08 1.52 -0.10
C -1.11 1.84 -0.29
Cl -2.25 1.84 1.20
H -2.28 -0.47 -2.22
H -2.31 -0.71 -0.41
H 0.16 -0.66 -2.28
H -1.12 -0.88 1.25
H 0.32 -1.89 1.50
H 0.34 -0.15 1.87
H 3.62 -0.30 0.20
H 2.58 -1.05 1.43
H 2.37 0.67 1.02
H -1.36 2.75 -0.84
H -1.70 0.93 -0.96

Product (Å), at -5 kJ/mol:
C -2.10 -0.46 -1.22
C -0.61 -0.44 -1.29
C 0.26 -0.70 -0.31
C -0.08 -1.02 1.11
O 1.59 -0.76 -0.66
C 2.54 -0.44 0.33
O 0.74 2.47 0.91
C -0.29 2.41 0.34
Cl -1.83 2.23 1.18
H -2.51 -1.21 -1.89
H -2.47 -0.68 -0.22
H -0.17 -0.25 -2.27
H -1.15 -1.05 1.25
H 0.34 -1.99 1.40
H 0.32 -0.27 1.79
H 3.51 -0.52 -0.15
H 2.51 -1.13 1.17
H 2.41 0.58 0.70
H -0.44 2.45 -0.74
H -2.53 0.50 -1.51

Changing bonds at start, saddle and product (Å; atoms numbered as listed): C3-O7 1.45, 2.20, 3.44; C8-H20 1.09, 1.27, 3.47; C1-H20 2.90, 1.45, 1.09